Calculated reactions, lowest barriers found (gas phase, electronic energies; reactants and products apart; closed-shell steps only; from a machine-learned potential)

CC1NCC1=C=N
* C=CNCC#CN, reaction energy 3.7 ± 0.5 kcal/mol, barrier 52.4 ± 0.5 kcal/mol
* C[C@@H]1NC[C@]12C=N2, reaction energy 13.6 ± 0.5 kcal/mol, barrier 64.5 ± 0.5 kcal/mol
* C=CC(=C=N)CN, reaction energy -12.8 ± 0.5 kcal/mol, barrier 68.7 ± 0.5 kcal/mol
* C[C@@H]1N2C[C@@]12C=N, reaction energy 3.7 ± 0.5 kcal/mol, barrier 73.9 ± 0.5 kcal/mol

---

O[C@@]12OC[C@@H]([SiH2]1)[C@@]2(O)Cl
* OC1=C(O)C([SiH2]Cl)CO1, reaction energy -42.6 ± 0.6 kcal/mol, barrier 33.0 ± 0.6 kcal/mol
* OC1=CCOC1(O)[SiH2]Cl, reaction energy -45.0 ± 0.6 kcal/mol, barrier 33.5 ± 0.6 kcal/mol
* O=C1[SiH2][C@H](CO)[C@@]1(O)Cl, reaction energy -10.0 ± 0.7 kcal/mol, barrier 43.2 ± 0.6 kcal/mol
* O=C1OC[C@@H]([SiH3])[C@@]1(O)Cl, reaction energy -35.8 ± 0.6 kcal/mol, barrier 57.1 ± 0.7 kcal/mol
* O.O=C1OCC=C(Cl)[SiH2]1, reaction energy -17.1 ± 0.7 kcal/mol, barrier 65.6 ± 0.6 kcal/mol  (loss of water)
* O=C(Cl)C1(O)OCC[SiH2]1, reaction energy -27.0 ± 0.6 kcal/mol, barrier 80.1 ± 0.7 kcal/mol

---

CO/C(C)=C(/C)OC(=O)S
* CO/C(C)=C(/C)OC(O)=S, reaction energy 5.6 ± 0.7 kcal/mol, barrier 35.6 ± 0.7 kcal/mol  ([1,3] hydrogen shift)
* CO/C(C)=C(/C)O.O=C=S, reaction energy -6.8 ± 0.7 kcal/mol, barrier 37.4 ± 0.7 kcal/mol
* C=C=C(C)OC.O=C(O)S, reaction energy 25.8 ± 0.7 kcal/mol, barrier 62.1 ± 0.7 kcal/mol
* CC(=O)C(C)(C)OC(=O)S, reaction energy -27.5 ± 0.7 kcal/mol, barrier 76.6 ± 0.8 kcal/mol  ([1,3] shift of a group)

---

C[C@H]([C@@H](C)[SiH3])[C@@]1(C)C=N1
* [C-]#[N+][C@@H](C)[C@H](C)[C@@H](C)[SiH3], reaction energy -20.5 ± 0.6 kcal/mol, barrier 42.9 ± 0.6 kcal/mol

---

C=Cn1nccn1.O=C(Br)OSS
* O=C(CC(Br)n1nccn1)OSS, reaction energy -26.0 ± 0.9 kcal/mol, barrier 38.8 ± 1.0 kcal/mol

---

O=C(O)OC(O)Br
* O=C(O)O.O=CBr, reaction energy 5.1 ± 0.5 kcal/mol, barrier 17.5 ± 0.5 kcal/mol
* Br.O=C=O.O=CO, reaction energy -7.5 ± 0.5 kcal/mol, barrier 23.3 ± 0.5 kcal/mol
* Br.O=COC(=O)O, reaction energy 6.4 ± 0.5 kcal/mol, barrier 29.1 ± 0.5 kcal/mol  (loss of hydrogen bromide)
* O=C(O)Br.O=CO, reaction energy 6.0 ± 0.5 kcal/mol, barrier 38.4 ± 0.5 kcal/mol  (loss of formic acid)

---

C/C=N/C=N.N=C1NC=C1F
* C[C@@H](NC=N)[C@@]1(F)C=NC1=N, reaction energy -33.0 ± 0.8 kcal/mol, barrier 23.1 ± 0.8 kcal/mol  (addition)
* C[C@@H](N=C=N)[C@@]1(F)CNC1=N, reaction energy -45.7 ± 0.8 kcal/mol, barrier 26.6 ± 0.8 kcal/mol  (addition)
* C/C=N/[C@@H]1NC2=C(F)[C@H](N2)N1, reaction energy 27.4 ± 0.8 kcal/mol, barrier 39.5 ± 0.8 kcal/mol  ([4+2] cycloaddition)
* C[C@@H]1NC2=C(F)[C@H](N2)N1C=N, reaction energy 25.8 ± 0.8 kcal/mol, barrier 42.8 ± 0.8 kcal/mol  ([4+2] cycloaddition)

---

OCSSCCBr
* C=O.SSCCBr, reaction energy 21.2 ± 0.5 kcal/mol, barrier 54.3 ± 0.5 kcal/mol  (loss of formaldehyde)
* Br.C=CSSCO, reaction energy 21.3 ± 0.5 kcal/mol, barrier 62.2 ± 0.6 kcal/mol  (loss of hydrogen bromide)
* OSCSCCBr, reaction energy 15.2 ± 0.5 kcal/mol, barrier 69.8 ± 0.6 kcal/mol
* OC=S.SCCBr, reaction energy 14.1 ± 0.5 kcal/mol, barrier 73.1 ± 2.1 kcal/mol

---

ClC1=C2CC[C@@H](CO2)[C@@H]1Br
* O=C1CC[C@H]2C[C@]1(Cl)[C@H]2Br, reaction energy -59.8 ± 0.7 kcal/mol, barrier 23.5 ± 2.1 kcal/mol  ([1,3] shift of a group)
* C=CCCC(=O)/C(Cl)=C\Br, reaction energy -35.4 ± 0.7 kcal/mol, barrier 38.8 ± 0.7 kcal/mol
* Cl[C@@]12[C@@H]3C[C@@H](CO[C@@H]31)[C@@H]2Br, reaction energy -47.6 ± 0.7 kcal/mol, barrier 55.3 ± 0.7 kcal/mol
* Cl[C@H]1C(Br)=C2CC[C@H]1CO2, reaction energy -9.6 ± 0.7 kcal/mol, barrier 59.1 ± 0.7 kcal/mol

---

CC(C)C(C)(O)CBr
* CC(C)C(C)(Br)CO, reaction energy 2.8 ± 0.6 kcal/mol, barrier 55.4 ± 0.6 kcal/mol
* C/C(=C\Br)C(C)C.O, reaction energy 15.4 ± 0.6 kcal/mol, barrier 70.3 ± 0.6 kcal/mol  (loss of water)
* C=C(CBr)C(C)C.O, reaction energy 15.8 ± 0.6 kcal/mol, barrier 70.4 ± 0.6 kcal/mol  (loss of water)
* CC(C)=C(C)CBr.O, reaction energy 13.7 ± 0.6 kcal/mol, barrier 70.7 ± 0.6 kcal/mol  (loss of water)
* CC(=O)CBr.CCC, reaction energy 13.8 ± 0.6 kcal/mol, barrier 86.6 ± 0.6 kcal/mol
* C.CC(C)C(=O)CBr, reaction energy 10.6 ± 0.6 kcal/mol, barrier 86.8 ± 0.6 kcal/mol  (loss of methane)
* CBr.CC(=O)C(C)C, reaction energy 11.4 ± 0.6 kcal/mol, barrier 88.0 ± 0.6 kcal/mol  (loss of bromomethane)

---

OC1=NCCC1CF
* O=C1NCCC1CF, reaction energy -12.5 ± 0.6 kcal/mol, barrier 40.5 ± 0.6 kcal/mol  ([1,3] hydrogen shift)
* C=C1CCN=C1O.F, reaction energy 9.7 ± 0.6 kcal/mol, barrier 62.1 ± 0.6 kcal/mol  (loss of hydrogen fluoride)
* O=C=NCCCCF, reaction energy -0.2 ± 0.6 kcal/mol, barrier 81.5 ± 0.6 kcal/mol
* CF.OC1=NCC=C1, reaction energy 21.8 ± 0.6 kcal/mol, barrier 85.5 ± 2.1 kcal/mol  (loss of fluoromethane)
* OC1=C(CF)CCN1, reaction energy 13.0 ± 0.6 kcal/mol, barrier 90.8 ± 0.6 kcal/mol
* O[C@@]12NC[C@@H]1[C@@H]2CF, reaction energy 48.5 ± 0.6 kcal/mol, barrier 100.7 ± 0.6 kcal/mol

---

N=C1N2CC12O
* NC1=NCC1=O, reaction energy -39.6 ± 0.4 kcal/mol, barrier 19.3 ± 0.5 kcal/mol
* C=C(O)N=C=N, reaction energy -38.5 ± 0.4 kcal/mol, barrier 30.6 ± 0.4 kcal/mol
* C=NC(=N)[C]O, reaction energy 15.4 ± 0.4 kcal/mol, barrier 32.7 ± 0.5 kcal/mol
* N=C1NCC1=O, reaction energy -37.4 ± 0.4 kcal/mol, barrier 50.1 ± 0.5 kcal/mol
* N=C1N=CC1O, reaction energy -19.3 ± 0.4 kcal/mol, barrier 52.6 ± 0.5 kcal/mol